Lowest calculated barriers found (electronic energies, gas phase; products apart; closed-shell steps only)

CCCC(C)PC
→ C/C=P/C.CCC: barrier 86.8 ± 2.1 kcal/mol, reaction energy +20.7 ± 0.5 kcal/mol
→ C.CCC/C=P/C: barrier 87.6 ± 2.1 kcal/mol, reaction energy +18.9 ± 0.5 kcal/mol  (loss of methane)
→ C.C[C@@H]1C[C@H](C)P1: barrier 93.5 ± 2.1 kcal/mol, reaction energy +16.6 ± 0.5 kcal/mol  (loss of methane)